Lowest calculated barriers found (gas phase, no zero-point energy; products apart; closed-shell steps only)

reaction, barrier, reaction energy (kJ/mol)
C#CC1=NC(=O)CC1=C=S >> O=C1CC#CSC=C=C=N1  139 ± 3  +110 ± 3
C#CC1=NC(=O)CC1=C=S >> C#C/C(N=C=O)=C1/CC1=S  224 ± 3  +134 ± 3
C#CC1=NC(=O)CC1=C=S >> C#CC1=NC(O)=CC1=C=S  301 ± 3  +23 ± 3
C#CC1=NC(=O)CC1=C=S >> C#Cc1[nH]c([O-])cc1C#[S+]  332 ± 3  +68 ± 9
C#CC1=NC(=O)CC1=C=S >> C#CC1=NC(=O)C=C1C=S  350 ± 3  +27 ± 3
NOCC#CC1(N)CC1 >> C=C=CC1(N)CC1.N=O  199 ± 3  +91 ± 3
NOCC#CC1(N)CC1 >> CCC(N)=C=C=CON  282 ± 3  -22 ± 3
NOCC#CC1(N)CC1 >> NOC/C=C1/NC12CC2  399 ± 3  +67 ± 3
CCC(CC)C1=COC1=O >> CCC(CC)C(=C=O)C=O  17 ± 2  -62 ± 2
CCC(CC)C1=COC1=O >> C#CC(CC)CC.O=C=O  172 ± 2  -63 ± 2
CCC(CC)C1=COC1=O >> C=C.CC/C=C1\COC1=O  224 ± 2  +58 ± 2